Lowest calculated barriers found (gas phase, no zero-point energy; products apart; closed-shell steps only; machine-learned potential, ±0.6 kcal/mol)

Reactions of FC=C=CCC(F)(F)F

| product | reaction energy (kcal/mol) | barrier (kcal/mol) | kind |
|---|---|---|---|
| C#CC(F)CC(F)(F)F | 0 | 68 | [1,3] shift of a group |
| F/C=C/C=C/C(F)(F)F | -17 | 70 | [1,3] hydrogen shift |
| C#C/C=C/C(F)(F)F.F | 10 | 73 | loss of hydrogen fluoride |
| F.FC=C=CC=C(F)F | 28 | 74 | loss of hydrogen fluoride |
| C#C/C=C\C(F)(F)F.F | 12 | 76 | loss of hydrogen fluoride |
| FC=C=CC(F)(F)CF | 16 | 109 |  |

---

Reactions of CCC1(O)NOC(C)(C)O1

| product | reaction energy (kcal/mol) | barrier (kcal/mol) | kind |
|---|---|---|---|
| CCC(=O)OC(C)(C)ON | -1 | 39 |  |
| CCC(=O)NOC(C)(C)O | -5 | 42 |  |
| CCC1=NOC(C)(C)O1.O | 3 | 48 | loss of water |
| CC.CC1(C)ONC(=O)O1 | 1 | 83 | loss of ethane |
| CC.CC1(C)ON=C(O)O1 | 13 | 103 | loss of ethane |

---

Reactions of CC=C=COC

| product | reaction energy (kcal/mol) | barrier (kcal/mol) | kind |
|---|---|---|---|
| C#CCC.C=O | 11 | 53 | loss of formaldehyde |
| C#CC=C.CO | 18 | 73 | loss of methanol |